Calculated barriers for different R in [R]C1C=CCC1 with hydrogen chloride (addition) (gas phase, no zero-point energy; relative to separate molecules; lowest routes found; ±3 kJ/mol)

R = trimethylsilyl: C[Si](C)(C)C1C=CCC1.Cl → C[Si](C)(C)[C@@H]1CCC[C@@H]1Cl

barrier, reaction energy (kJ/mol)
R = hydroxy, 127, -81
R = trimethylsilyl, 129, -75
R = 2-hydroxyethyl, 129, -79
R = isopropyl, 132, -80
R = aminomethyl, 136, -76
R = vinyl, 140, -77
R = oxiranyl, 141, -77
R = carboxymethyl, 144, -82
R = phenyl, 148, -71
R = 2-thienyl, 152, -73
R = carboxy, 154, -73
R = 2-furyl, 162, -75